Computed reactions and their energies (gas phase, no zero-point energy; relative to separate molecules; ±0.4 kcal/mol)

C[BH2:3].S[CH:2]1C[S:1]1>>C[BH2-:3][C:2](=[SH+])C[SH:1]
broken S1–C2, C2–H4; formed S1–H4, C2–B3
ΔE -1.3 kcal/mol

C1[S:1][CH:2]1[SH:3].C[BH2:4]>>C[BH2-:4]/[S+:3]=[CH:2]\C[SH:1]
broken S1–C2, S3–H5; formed S1–H5, S3–B4
ΔE -16.5 kcal/mol

C[BH2:3].S[CH:2]1S[CH2:1]1>>C[BH2-:3][CH2:1]/[S+]=[CH:2]/S
broken C1–C2; formed C1–B3
ΔE 13.5 kcal/mol

C[BH2:5].[CH2:1]1[S:2][CH:3]1[SH:4]>>C[BH2-:5][SH+:4][CH2:1][CH:3]=[S:2]
broken C1–S2, C3–S4; formed C1–S4, S4–B5
ΔE -13.3 kcal/mol